[1,3] hydrogen shift, calculated (electronic energies, gas phase; closed-shell steps only; from a machine-learned potential, ±0.6 kcal/mol)

(barrier, reaction energy; kcal/mol)
C[C@H]1C[C@@](S)(N(C)C)O1>>C[C@H]1C[C@@]([S-])([NH+](C)C)O1  28  14
CSC1CCC(O)=N1>>CSC1CCC(=O)N1  40  -11
CC/C=C(/C(N)=O)C(O)CCl>>CC/C=C(/C(=N)O)C(O)CCl  51  17
C=C(S)/C=C(\C)C=O>>CC(=S)/C=C(\C)C=O  59  -3
C=C(CSC)OC(C)=S>>C=C(S)OC(=C)CSC  67  15
CCC(F)C(C)=N>>CC/C(F)=C(/C)N  69  5